Calculated reactions, lowest barriers found (gas phase, electronic energies; products apart; closed-shell steps only; machine-learned potential)

From COCPc1ccco1
1. C=Pc1ccco1.CO; barrier 2.15 ± 0.03 eV, ΔE 0.47 ± 0.03 eV
2. COC/P=C1\C=CCO1; barrier 3.08 ± 0.03 eV, ΔE 0.53 ± 0.03 eV
3. COC/P=C1/CC=CO1; barrier 3.09 ± 0.03 eV, ΔE 0.67 ± 0.03 eV
4. C=O.C=[PH2]c1ccco1; barrier 3.12 ± 0.03 eV, ΔE 2.13 ± 0.03 eV
5. COCP=C=C/C=C\O; barrier 3.46 ± 0.03 eV, ΔE 1.38 ± 0.03 eV
6. C1=C[C@@H]2COCP[C@@H]1O2; barrier 3.73 ± 0.03 eV, ΔE 2.17 ± 0.03 eV
From CPC#N
1. [C-]#[N+]PC; barrier 1.80 ± 0.01 eV, ΔE 0.61 ± 0.01 eV
2. CP1#CN1; barrier 3.20 ± 0.01 eV, ΔE 2.26 ± 0.01 eV
3. [C-]#[N+]CP; barrier 4.63 ± 0.01 eV, ΔE 1.29 ± 0.01 eV
From CPF
1. C=P.F; barrier 2.85 ± 0.01 eV, ΔE 1.68 ± 0.01 eV
2. C=PF.[H][H]; barrier 3.56 ± 0.01 eV, ΔE 1.42 ± 0.01 eV
From CPc1ccc(Cl)cc1
1. C/P=C1\C=CC(Cl)=CC1; barrier 3.05 ± 0.03 eV, ΔE 1.22 ± 0.03 eV
2. C/P=C1/C=CC(Cl)=CC1; barrier 3.34 ± 0.03 eV, ΔE 1.14 ± 0.03 eV
From FC(F)(F)PCS
1. FC(F)(F)[PH2]1CS1; barrier 1.86 ± 0.02 eV, ΔE 1.22 ± 0.02 eV
2. C=PC(F)(F)F.S; barrier 2.42 ± 0.02 eV, ΔE 0.93 ± 0.02 eV
3. F.FC(F)=PCS; barrier 2.77 ± 0.02 eV, ΔE 1.10 ± 0.02 eV
4. FPC(F)(F)CS; barrier 2.86 ± 0.02 eV, ΔE -0.50 ± 0.02 eV
From NPCC(N)=O
1. N=C(O)CPN; barrier 2.14 ± 0.02 eV, ΔE 0.53 ± 0.02 eV
2. C=C(N)OPN; barrier 2.15 ± 0.02 eV, ΔE 0.68 ± 0.02 eV
3. C=C=O.NPN; barrier 2.63 ± 0.02 eV, ΔE 1.51 ± 0.02 eV
4. NP/C=C(/N)O; barrier 2.86 ± 0.02 eV, ΔE 0.95 ± 0.02 eV
5. C=PN.NC=O; barrier 3.50 ± 0.02 eV, ΔE 1.16 ± 0.02 eV
6. N=PCC(N)=O.[H][H]; barrier 3.73 ± 0.02 eV, ΔE 1.79 ± 0.02 eV
7. CPN.N=C=O; barrier 3.83 ± 0.02 eV, ΔE 0.79 ± 0.02 eV
From OB(O)PC[SiH3]
1. OB1O[SiH2]CP1.[H][H]; barrier 2.02 ± 0.02 eV, ΔE -0.56 ± 0.02 eV
2. CPB(O)O[SiH3]; barrier 2.55 ± 0.02 eV, ΔE -0.91 ± 0.02 eV
3. O=BO.[SiH3]CP; barrier 2.80 ± 0.02 eV, ΔE 1.14 ± 0.02 eV
4. C[SiH3].O[B-]1=[PH]=[O+]1; barrier 3.34 ± 0.02 eV, ΔE 1.58 ± 0.02 eV
5. OB(O)/P=C\[SiH3].[H][H]; barrier 4.70 ± 0.09 eV, ΔE 1.78 ± 0.02 eV
From CC(=O)PCOC(F)(F)F
1. C/C(O)=P\COC(F)(F)F; barrier 2.08 ± 0.03 eV, ΔE 0.35 ± 0.03 eV
2. C=PC(C)=O.OC(F)(F)F; barrier 2.46 ± 0.03 eV, ΔE 0.57 ± 0.03 eV
3. C=[PH](OC(F)(F)F)C(C)=O; barrier 2.47 ± 0.03 eV, ΔE 0.55 ± 0.03 eV
4. C=C(O)PCOC(F)(F)F; barrier 3.02 ± 0.03 eV, ΔE 0.52 ± 0.03 eV
5. CC1OP1COC(F)(F)F; barrier 3.07 ± 0.09 eV, ΔE 0.28 ± 0.03 eV
6. CC1(COC(F)(F)F)OP1; barrier 3.18 ± 0.09 eV, ΔE 0.25 ± 0.03 eV
7. C=C=O.FC(F)(F)OCP; barrier 3.37 ± 0.03 eV, ΔE 1.23 ± 0.03 eV
8. C.O=C=PCOC(F)(F)F; barrier 3.42 ± 0.03 eV, ΔE 0.60 ± 0.03 eV